Calculated barriers (electronic energies, gas phase; closed-shell steps only)

reaction, barrier (kcal/mol)
C/C=C/C#CCN(C)N -> CC=C=C=[C-]C[NH+](C)N | 67.9 ± 0.6
C/C=C/C#CCN(C)N -> CCC=C=C=CN(C)N | 69.0 ± 0.6
C/C=C/C#CCN(C)N -> C=CC=C=CCN(C)N | 83.1 ± 0.6
C#CPCc1ccc(OC)cc1 -> C=C1C=CC(OC)=CC1C=C=P | 40.0 ± 0.9
C#CPCc1ccc(OC)cc1 -> COc1ccc(CP2=CC=2)cc1 | 55.2 ± 2.2
C#CPCc1ccc(OC)cc1 -> COC1=C[C@@H]2C=C=PC[C@H]2C=C1 | 63.0 ± 0.8
OC/C=C/C=[OH+] -> O[C@@H]1C[C@@H]1C=[OH+] | 27.3 ± 0.2
OC/C=C/C=[OH+] -> O=C/C=C/C[OH2+] | 37.5 ± 0.3
SPCC1CO1 -> S=[PH2]CC1CO1 | 43.5 ± 0.5
SPCC1CO1 -> OCC1CP1S | 47.4 ± 0.5
SPCC1CO1 -> C=CCOPS | 48.6 ± 0.4
SPCC1CO1 -> O=CCCPS | 59.5 ± 2.1
SPCC1CO1 -> OC/C=C/PS | 59.9 ± 0.4
SPCC1CO1 -> CC(=O)CPS | 62.2 ± 2.1
SPCC1CO1 -> C=PS.CC=O | 68.2 ± 2.0
C=C(CC)[SiH]([SiH3])C(=C)ON -> C=C(O)[SiH](N[SiH3])C(=C)CC | 44.0 ± 2.1
C=C1NCNC1(C)O -> C=C(NCN)C(C)=O | 42.1 ± 0.6
C=C1NCNC1(C)O -> C=C1NCN=C1C.O | 47.5 ± 0.6
C=C1NCNC1(C)O -> C=NC(C)(O)C(C)=N | 52.1 ± 0.6
C=C1NCNC1(C)O -> C=NC(C)(O)C(=C)N | 66.3 ± 0.6
C=C1NCNC1(C)O -> C[C@@]1(O)N2CN[C@]21C | 89.9 ± 0.6
CC(C)PCC=O -> C=CO.CC(C)=P | 49.2 ± 0.5
CC(C)PCC=O -> CC(C)P1CC1O | 54.7 ± 0.5
CC(C)PCC=O -> C=O.C=PC(C)C | 63.0 ± 0.5
CC(C)PCC=O -> C=C=O.CC(C)P | 64.4 ± 0.5
CC(C)PCC=O -> CC(C)P/C=C/O | 66.3 ± 0.5
CC(C)PCC=O -> CC(C)P1CCO1 | 77.5 ± 0.5
CC(C)PCC=O -> C[C@@H]1C[C@H](O)CP1 | 81.8 ± 0.5
CC(C)PCC=O -> C.C/C=P/CC=O | 90.1 ± 2.1
[OH+]=C/C=C/Cc1ccccc1 -> O/C=C\C[CH+]c1ccccc1 | 27.8 ± 0.5
[OH+]=C/C=C/Cc1ccccc1 -> O/C=C\C=C/C1C=C[CH+]C=C1 | 45.9 ± 0.6
[OH+]=C/C=C/Cc1ccccc1 -> [OH+]=CC[C@@H]1C=C2C=CC=C[C@H]21 | 87.2 ± 0.6
C/C=C/C1(O)CCN1 -> C/C=C/C(=O)CCN | 37.3 ± 0.6
C/C=C/C1(O)CCN1 -> CC/C=C(/O)CC=N | 53.2 ± 2.1
C/C=C/C1(O)CCN1 -> C/C=C/C(=N)O.C=C | 53.9 ± 2.1
C/C=C/C1(O)CCN1 -> C/C=C/C(=O)NCC | 61.3 ± 2.1
C/C=C/C1(O)CCN1 -> C=C(O)/C=C/C.C=N | 69.1 ± 2.1
C/C=C/C1(O)CCN1 -> C=C/C=C(\O)CCN | 72.9 ± 0.6
C/C=C/C1(O)CCN1 -> CC[C@@H]1O[C@]12CCN2 | 75.5 ± 0.6
BCC/C(=C/O)CCl -> BCCC(=C)C=O.Cl | 26.1 ± 0.6
COC(=O)CPc1ccc(N)cc1 -> COC1(O)CP1c1ccc(N)cc1 | 53.4 ± 0.9
COC(=O)CPc1ccc(N)cc1 -> COC(=O)CPC1=CCC(=N)C=C1 | 83.3 ± 0.9
COC(=O)CPc1ccc(N)cc1 -> C=Pc1ccc(N)cc1.COC=O | 83.9 ± 0.9
Fc1ccc(CPC(F)F)cc1 -> F.F/C=P/Cc1ccc(F)cc1 | 60.1 ± 0.8
Fc1ccc(CPC(F)F)cc1 -> FC=[PH](F)Cc1ccc(F)cc1 | 62.4 ± 0.8
Fc1ccc(CPC(F)F)cc1 -> FC1=CCC2(C=C1)CP2C(F)F | 63.4 ± 2.2